[R]C1CC2CCCC1C2: calculated barriers for 10 substituents R (electronic energies, gas phase; closed-shell steps only; lowest routes found)

R = difluoromethyl: FC(F)[C@@H]1C[C@H]2CCC[C@@H]1C2 → FC(F)CCC1CC=CCC1

barrier, kcal/mol
CC(=O)O[C@@H]1C[C@H]2CCC[C@@H]1C2 → CC(=O)OCCC1CC=CCC1: 90.2 ± 2.1
c1csc([C@@H]2C[C@H]3CCC[C@@H]2C3)c1 → C1=CCC(CCc2cccs2)CC1: 104.9 ± 1.0
C#C[C@@H]1C[C@H]2CCC[C@@H]1C2 → C#CCCC1CC=CCC1: 104.9 ± 0.5
CP(C)[C@@H]1C[C@H]2CCC[C@@H]1C2 → CP(C)CCC1CC=CCC1: 107.7 ± 0.8
CS[C@@H]1C[C@H]2CCC[C@@H]1C2 → CSCCC1CC=CCC1: 110.5 ± 0.7
FC(F)[C@@H]1C[C@H]2CCC[C@@H]1C2 → FC(F)CCC1CC=CCC1: 110.9 ± 0.8
OCC[C@@H]1C[C@H]2CCC[C@@H]1C2 → OCCCCC1CC=CCC1: 112.7 ± 0.5
N#CC[C@@H]1C[C@H]2CCC[C@@H]1C2 → N#CCCCC1CC=CCC1: 113.7 ± 0.8
CC[C@@H]1C[C@H]2CCC[C@@H]1C2 → CCCCC1CC=CCC1: 113.9 ± 0.5
C1CC([C@@H]2C[C@H]3CCC[C@@H]2C3)C1 → C1=CCC(CCC2CCC2)CC1: 114.1 ± 0.6